Calculated barriers for different R in [R]C(C)=C=O with vinyl alcohol (addition) (electronic energies, gas phase; relative to separate molecules; lowest routes found; from a machine-learned potential, ±0.4 kcal/mol)

R = hydroxymethyl: C=CO.CC(=C=O)CO → CC(CO)C(=O)CC=O

| R | barrier (kcal/mol) | reaction energy (kcal/mol) |
|---|---|---|
| silyl | 26.8 | -28.8 |
| methoxycarbonyl | 26.6 | -29.4 |
| cyclobutyl | 23.6 | -36.1 |
| cyanomethyl | 23.4 | -38.0 |
| mercapto | 26.0 | -36.7 |
| isopropenyl | 26.0 | -31.2 |
| hydroxymethyl | 23.3 | -37.0 |